Lowest calculated barriers found (gas phase, no zero-point energy; products apart, ions in contact; machine-learned potential)

Reactions of C#CC(N)(C#N)CS

| product | barrier (kJ/mol) | reaction energy (kJ/mol) |
|---|---|---|
| C#CC(N)=C=N.C=S | 228 ± 2 | +218 ± 2 |
| C#CC1(N)CSC1=N | 287 ± 2 | +21 ± 2 |
| C#C/C(C#N)=C\S.N | 293 ± 2 | +31 ± 2 |
| C=C1NC1(C#N)CS | 388 ± 2 | +13 ± 2 |

---

Reactions of C/C(=C(/O)Br)N1CO1

| product | barrier (kJ/mol) | reaction energy (kJ/mol) |
|---|---|---|
| C/C(=N/CO)C(=O)Br | 28 ± 2 | -247 ± 2 |
| C=O.CC(=N)C(=O)Br | 133 ± 9 | -188 ± 2 |
| Br.CC(=C=O)N1CO1 | 211 ± 3 | +73 ± 3 |

---

Reactions of CC1CC(F)=C1CO

| product | barrier (kJ/mol) | reaction energy (kJ/mol) |
|---|---|---|
| C=C(F)/C(=C/C)CO | 147 ± 2 | -32 ± 2 |
| C=C(F)/C(=C\C)CO | 174 ± 2 | -27 ± 2 |
| C=C1C(F)=CC1C.O | 341 ± 2 | +51 ± 2 |
| C=O.CC1C=C(F)C1 | 346 ± 9 | +88 ± 2 |

---

Reactions of C=CNCC(C)(N=S)N(C)Cl

| product | barrier (kJ/mol) | reaction energy (kJ/mol) |
|---|---|---|
| CN(Cl)C1(C)CN=CCSN1 | 57 ± 9 | -117 ± 9 |
| C/C(=N\S)N(C)Cl.C=CN=C | 91 ± 9 | -2 ± 9 |
| C=CNC/C(C)=N\C.N#[S+].[Cl-] | 139 ± 9 | +90 ± 9 |
| C=CN1CC(C)(N(C)Cl)NS1 | 149 ± 9 | -75 ± 9 |
| C=CNCC(C)(N=C)N=S.Cl | 249 ± 9 | -33 ± 9 |